Calculated reactions (electronic energies, gas phase; products apart; closed-shell steps only; machine-learned potential, ±0.7 kcal/mol)

CC(/C(=C\[CH3:1])C(C)(C)S)=[NH:2]>>C/C(=C(/C=[CH2:1])C(C)(C)S)[NH2:2]
broken C1-H3; formed N2-H3
Ea = 34 kcal/mol, ΔE 6 kcal/mol

C/C=[C:1](\C(C)=N)[C:2](C)(C)[SH:3]>>C/C=[CH:1]\C(C)=N.C[C:2](C)=[S:3]
broken C1-C2, S3-H4; formed C1-H4
Ea = 74 kcal/mol, ΔE 18 kcal/mol

CC(C)(S)/C(=C/[CH3:1])[C:2](=N)[CH3:3]>>CC(C)(S)C(C=[CH2:1])=[C:2]=N.[CH4:3]
broken C1-H4, C2-C3; formed C3-H4
Ea = 84 kcal/mol, ΔE 29 kcal/mol

C=[C:1]=C(C)[N:2](OC(C)C)[CH3:3]>>C=[C:1](/C(C)=[N:2]/OC(C)C)[CH3:3]
broken N2-C3; formed C1-C3
Ea = 68 kcal/mol, ΔE -35 kcal/mol

CCC(C)/[CH:2]=C(\C)N=[CH2:1]>>CC[C@H](C)[C@H:2]1C(C)=N[CH2:1]1
formed C1-C2
Ea = 37 kcal/mol, ΔE 0 kcal/mol

CC[CH:2](C)/C=C(\C)N=[CH2:1]>>CC/[C:2](C)=C\C(C)=N/[CH3:1]
broken C2-H3; formed C1-H3
Ea = 64 kcal/mol, ΔE -3 kcal/mol

CC[CH:2](C)/C=C(\C)N=[CH2:1]>>CC/[C:2](C)=C/C(C)=N\[CH3:1]
broken C2-H3; formed C1-H3
Ea = 64 kcal/mol, ΔE -4 kcal/mol

CCC(/[CH:2]=C(\C)N=[CH2:1])[CH3:3]>>CC[C@H]1[C@H:2](/C(C)=N/[CH3:1])[CH2:3]1
broken C3-H4; formed C1-H4, C2-C3
Ea = 90 kcal/mol, ΔE 4 kcal/mol